Computed reactions, easiest found (gas phase, no zero-point energy; reactants and products apart; closed-shell steps only)

{"reactant": "CC(F)(P)CCl", "reactions_kcal_mol": [{"product": "CC(=P)CCl.F", "reaction_energy": 10, "barrier": 52, "error": 1, "type": "loss of hydrogen fluoride"}, {"product": "CC(F)(Cl)CP", "reaction_energy": -5, "barrier": 56, "error": 1}, {"product": "C=C(P)CCl.F", "reaction_energy": 13, "barrier": 59, "error": 1, "type": "loss of hydrogen fluoride"}, {"product": "C/C(P)=C\\Cl.F", "reaction_energy": 11, "barrier": 59, "error": 1, "type": "loss of hydrogen fluoride"}, {"product": "CC1(F)CP1.Cl", "reaction_energy": 15, "barrier": 63, "error": 1, "type": "loss of hydrogen chloride"}, {"product": "CC(F)CPCl", "reaction_energy": -20, "barrier": 65, "error": 1}, {"product": "CCC(F)(P)Cl", "reaction_energy": 0, "barrier": 76, "error": 1}, {"product": "C.FC(=P)CCl", "reaction_energy": 22, "barrier": 92, "error": 2, "type": "loss of methane"}, {"product": "CC(F)=P.CCl", "reaction_energy": 22, "barrier": 93, "error": 1, "type": "loss of chloromethane"}]}


{"reactant": "C1=COCOC=1.C=CCC#CS", "reactions_kcal_mol": [{"product": "C=CCC(=C=S)C1C=COCO1", "reaction_energy": -83, "barrier": -4, "error": 1, "type": "addition"}, {"product": "C[C@@H](CC#CS)[C@@H]1C#COCO1", "reaction_energy": -6, "barrier": 52, "error": 1, "type": "addition"}]}


{"reactant": "CC(=O)O/C=C/OCC=O", "reactions_kcal_mol": [{"product": "C=C=O.CC(=O)OCC=O", "reaction_energy": -2, "barrier": 61, "error": 1, "type": "loss of ketene"}, {"product": "C#COCC=O.CC(=O)O", "reaction_energy": 33, "barrier": 69, "error": 1, "type": "loss of acetic acid"}, {"product": "CC(=O)O/C=C/O/C=C/O", "reaction_energy": 9, "barrier": 71, "error": 1, "type": "[1,3] hydrogen shift"}, {"product": "C=C=O.O=CCO/C=C/O", "reaction_energy": 37, "barrier": 72, "error": 1, "type": "loss of ketene"}, {"product": "C=C(O)O/C=C/OCC=O", "reaction_energy": 27, "barrier": 78, "error": 1, "type": "[1,3] hydrogen shift"}, {"product": "CC(=O)O/C=C/[OH+]/C=C\\[O-]", "reaction_energy": 68, "barrier": 81, "error": 1, "type": "[1,2] hydrogen shift"}]}


{"reactant": "CC(C)(C)CC(=O)OP(=O)(O)O", "reactions_kcal_mol": [{"product": "CC(C)(C)C=C=O.O=P(O)(O)O", "reaction_energy": 34, "barrier": 42, "error": 1}, {"product": "CC(C)(C)C(C=O)OP(=O)(O)O", "reaction_energy": 18, "barrier": 81, "error": 1}]}